Calculated barriers (electronic energies, gas phase; relative to separate molecules; closed-shell steps only; from a machine-learned potential)

reaction, barrier (kJ/mol)
CCB(C)[C@@H](O)S[C@H](C)F>>CB1O[C@H]1S[C@H](C)F.CC  197 ± 3
C=C(C#N)CS.CCNCSS>>C=C(CS)C(=N)SSCNCC  208 ± 4
C=C(C#N)CS.CCNCSS>>N=C=C(CS)CCCNCSS  356 ± 4
CC(C)=C(CS)OC(Br)C=N>>CC(C)(N/C=C/Br)C(=O)CS  172 ± 3
CC(C)=C(CS)OC(Br)C=N>>C=C(C)C(=C)OC(Br)C=N.S  229 ± 3
N[C@@H]1CC(=O)CC[C@@H]1N=O>>N=CCC(=O)CC/C=N/O  129 ± 3
N[C@@H]1CC(=O)CC[C@@H]1N=O>>N/C=C/C(=O)CC/C=N\O  153 ± 3
N[C@@H]1CC(=O)CC[C@@H]1N=O>>N=CCC(=O)CC/C=[NH+]/[O-]  211 ± 3
N[C@@H]1CC(=O)CC[C@@H]1N=O>>C=C(O)CCC(C=N)N=O  223 ± 3
N[C@@H]1CC(=O)CC[C@@H]1N=O>>NC1CC(=O)CC/C1=N/O  286 ± 3
N[C@@H]1CC(=O)CC[C@@H]1N=O>>C=C(N)C(CCC=O)N=O  290 ± 3
N[C@@H]1CC(=O)CC[C@@H]1N=O>>C=C(O)CC/C(=C\N)N=O  298 ± 3
CCC(SC)C(C)(C)F>>C=C(C)C(CC)SC.F  262 ± 3
CCC(SC)C(C)(C)F>>C/C=C/C(C)(C)F.CS  311 ± 9
CCC(SC)C(C)(C)F>>CCF.CSC=C(C)C  429 ± 3
BC(C)(C)C(C)C(=C)C>>C[C@@H]1CBC(C)(C)[C@@H]1C  41 ± 3
BC(C)(C)C(C)C(=C)C>>CC1C(C)(C)BC1(C)C  63 ± 3
BC(C)(C)C(C)C(=C)C>>C=C(C)[C@@H](C)[C@H](C)BC  142 ± 3
BC(C)(C)C(C)C(=C)C>>C=C(C)[C@@H](C)[C@@H](C)BC  152 ± 3
CC1[BH2-][N+]1(S)/C(N)=C\CS>>C=C[BH2-]N(S)C(=[NH2+])CCS  124 ± 3
CC1[BH2-][N+]1(S)/C(N)=C\CS>>BC(C)N([S-])C(=[NH2+])CCS  137 ± 3
CC1[BH2-][N+]1(S)/C(N)=C\CS>>CC1[BH2-][N+]12SC2(N)CCS  173 ± 3
CC1[BH2-][N+]1(S)/C(N)=C\CS>>C=CC(=N)[N+]1(S)[BH2-]C1C.S  199 ± 3
C/C=C/C=C/C(N)O>>C/C=C/C=C/C=O.N  170 ± 2
C/C=C/C=C/C(N)O>>C[C@@H]1C=C[C@H]1[C@@H](N)O  206 ± 2
C/C=C/C=C/C(N)O>>C/C=C/C=C/C=N.O  231 ± 2
C/C=C/C=C/C(N)O>>C/C=C/C=C=CN.O  286 ± 2
C/C=C/C=C/C(N)O>>C/C=C/C[C@@H]1N[C@@H]1O  337 ± 2
C/C=C/C=C/C(N)O>>CC/C=C\[C@@H]1N[C@@H]1O  341 ± 2
C/C=C/C=C/C(N)O>>CC(N)/C=C\C=C/O  363 ± 2
N#COC1(F)SN2C=C21>>N#CO[C@@]1(F)S[C@]12C=N2  7 ± 3
CC(C)(N)C(N)S>>CC(C)(N)C([NH3+])[S-]  135 ± 2
CC(C)(N)C(N)S>>CC(C)(N)C=N.S  182 ± 2
CC(C)(N)C(N)S>>CC(C)([NH3+])[C-](N)S  274 ± 2
CC(C)(N)C(N)S>>CC(C)N.NC=S  291 ± 2
CC(C)(N)C(N)S>>CC(=N)C(C)N.S  293 ± 2
CC(C)(N)C(N)S>>C=C(C)C(N)S.N  297 ± 2
CC1=C(N)OO1.NNC=C=O>>CC1=C(NC(=O)CNN)OO1  154 ± 3
BCCCNO.CC#CC1=NN1>>BCCCNO/C(=C/C)C1=NN1  204 ± 4